Computed reactions and their energies (gas phase, no zero-point energy; relative to separate molecules; ±0.6 kcal/mol)

From CC1C=C1C=O.O=C(F)ON1ON1F
1. C[C@@H]1C2=CO[C@@](F)(ON3ON3F)O[C@@H]21; ΔE = -10.2 kcal/mol

From N#Cc1ccc(F)[nH]1
1. N#CC1C=CC(F)=N1; ΔE = 12.1 kcal/mol
2. N#CC1=NC(F)C=C1; ΔE = 19.1 kcal/mol
3. N=C=C1C=CC(F)=N1; ΔE = 25.9 kcal/mol
4. N#CC=C=CC(=N)F; ΔE = 33.8 kcal/mol